Computed reactions, easiest found (electronic energies, gas phase; products apart; closed-shell steps only)

Start: C[Si](C)(Cl)Cc1ccco1
1. C=C=C/C=C\O[Si](C)(C)Cl; activation energy 59.3 ± 0.7 kcal/mol, ΔE 16.0 ± 0.7 kcal/mol
2. C=C1CC=CO1.C=[Si](C)Cl; activation energy 72.0 ± 0.7 kcal/mol, ΔE 76.3 ± 0.7 kcal/mol
3. C[Si@@]1(Cl)C[C@@]2(C=CCO2)C1; activation energy 73.0 ± 0.7 kcal/mol, ΔE 26.6 ± 0.7 kcal/mol
4. C[Si](C)(Cl)C=C=C/C=C\O; activation energy 83.0 ± 0.7 kcal/mol, ΔE 33.9 ± 0.8 kcal/mol
5. C[Si](C)(Cl)/C=C1/C=CCO1; activation energy 88.4 ± 0.7 kcal/mol, ΔE 11.8 ± 0.7 kcal/mol
6. C[Si@]1(Cl)CC2=CC[C@@H](C1)O2; activation energy 106.7 ± 2.1 kcal/mol, ΔE 20.3 ± 0.7 kcal/mol
7. C[Si](C)(Cl)C=C=CCC=O; activation energy 108.1 ± 0.7 kcal/mol, ΔE 31.5 ± 0.7 kcal/mol